Computed reactions, easiest found (gas phase, electronic energies; products apart; closed-shell steps only)

**CC(C)(N)/C=C(/N)P**

| product | barrier (kJ/mol) | reaction energy (kJ/mol) | kind |
|---|---|---|---|
| CC(C)(N)[C@H]1P[C@@H]1N | 236 ± 9 | -3 ± 2 |  |
| CC(C)(/C=C/N)NP | 249 ± 2 | -8 ± 2 |  |
| CC(C)=CC(=N)P.N | 251 ± 2 | 46 ± 2 | loss of ammonia |
| CC(C)(N)CC(N)=P | 252 ± 2 | -46 ± 2 | [1,3] hydrogen shift |
| C.C/C(N)=C\C(N)=P | 277 ± 2 | 29 ± 2 | loss of methane |
| CC1(C)CC(N)=[PH2]N1 | 281 ± 2 | 110 ± 2 |  |
| CC(C)(N)/[C-]=C(/[NH3+])P | 291 ± 2 | 272 ± 2 | [1,3] hydrogen shift |

**CC(C)/C(N=O)=N/OCCl**

| product | barrier (kJ/mol) | reaction energy (kJ/mol) | kind |
|---|---|---|---|
| CC(C)=C(N=O)NOCCl | 287 ± 9 | 13 ± 3 | [1,3] hydrogen shift |

**CC(C/C=C/O)C(=O)F**

| product | barrier (kJ/mol) | reaction energy (kJ/mol) | kind |
|---|---|---|---|
| C=CC(O)O/C(F)=C\C | 201 ± 3 | 124 ± 3 | [3,3] sigmatropic shift |
| CC(CCC=O)C(=O)F | 259 ± 3 | -32 ± 3 | [1,3] hydrogen shift |
| C/C=C(/O)F.C=C=CO | 333 ± 3 | 262 ± 3 |  |
| C/C(C/C=C/O)=C(/O)F | 340 ± 3 | 97 ± 3 | [1,3] hydrogen shift |
| C#CCC(C)C(=O)F.O | 346 ± 3 | 110 ± 3 | loss of water |
| CC(F)C/C=C/O.[C-]#[O+] | 380 ± 3 | 68 ± 3 | loss of carbon monoxide |

**C=C(C)N(N)C(C)N**

| product | barrier (kJ/mol) | reaction energy (kJ/mol) | kind |
|---|---|---|---|
| CC(C)=NN.CC=N | 166 ± 2 | 33 ± 2 |  |
| C=CN.CC(C)=NN | 201 ± 2 | 46 ± 2 |  |
| C=C(C)NN.CC=N | 247 ± 2 | 82 ± 2 |  |
| C=CN(N)C(=C)C.N | 331 ± 2 | 71 ± 2 | loss of ammonia |